Computed activation energies (electronic energies, gas phase; closed-shell steps only)

reaction, barrier (kJ/mol)
C/N=N/C(C)(F)Br >> C/C(F)=N\N(C)Br  195 ± 2
C/N=N/C(C)(F)Br >> Br.C=N/N=C(/C)F  205 ± 9
C/N=N/C(C)(F)Br >> Br.C=C(F)/N=N/C  227 ± 9
C/N=N/C(C)(F)Br >> C=NNC(C)(F)Br  283 ± 2
C/N=N/C(C)(F)Br >> C=C(Br)/N=N/C.F  289 ± 2
C/N=N/C(C)(F)Br >> C/N=N/C(F)CBr  325 ± 2
C/N=N/C(C)(F)Br >> C=N/N=C(/C)Br.F  334 ± 2
C#CC([SiH3])CC >> CCC=C=C[SiH3]  203 ± 2
C#CC([SiH3])CC >> C=C.C=C=C[SiH3]  238 ± 2
C#CC([SiH3])CC >> C=C1[SiH2]C1CC  241 ± 9
C#CC([SiH3])CC >> [SiH3]C1=CCCC1  317 ± 9
CPN(O)C=O >> CPO/C=N/O  161 ± 2
CPN(O)C=O >> C/P=N/C=O.O  240 ± 2
CPN(O)C=O >> C/P=N\C=O.O  264 ± 2
CPN(O)C=O >> C/P=N\O.C=O  293 ± 2
CPN(O)C=O >> C.O=C[N+]([O-])=P  295 ± 2
CPN(O)C=O >> CP1C(O)N1O  296 ± 2
CPN(O)C=O >> CP.O=C=NO  300 ± 2
CO/C([SiH3])=C1\CC/C(=N\O)P1 >> CO[C@@]1([SiH3])[C@H]2CC/C(=N\O)P21  176 ± 3
CO/C([SiH3])=C1\CC/C(=N\O)P1 >> CO/C([SiH3])=C1\CCC(NO)=P1  231 ± 3
CC(=S)C(F)(CCl)C(C)=S >> C/C(S)=C(\F)CCl.C=C=S  205 ± 3
CC(=S)C(F)(CCl)C(C)=S >> C[C@@]1(S)CC(=S)[C@]1(F)CCl  224 ± 9
CC(=S)C(F)(CCl)C(C)=S >> C=C1SS[C@@H](C)[C@@]1(F)CCl  229 ± 3
CC(=S)C(F)(CCl)C(C)=S >> CC(=S)C(=CCl)C(C)=S.F  253 ± 3
CC(=S)C(F)(CCl)C(C)=S >> C=C(S)C(F)(CCl)C(C)=S  265 ± 3
C=C(C)N([SiH3])CC >> C=C.CC(C)=N[SiH3]  244 ± 2
C=C(C)N([SiH3])CC >> [CH-]=C(C)[NH+]([SiH3])CC  319 ± 2
C=C(C)N([SiH3])CC >> C=C(C[SiH3])NCC  320 ± 2
C=C(C)N([SiH3])CC >> C=C.C=C(C)N[SiH3]  344 ± 2
CCCC(=O)C(O)Cl >> CCCC(=O)C=O.Cl  185 ± 2
CCCC(=O)C(O)Cl >> C=C.C=C(O)C(O)Cl  265 ± 2
CCCC(=O)C(O)Cl >> CCC/C(O)=C(\O)Cl  309 ± 2
CCCC(=O)C(O)Cl >> CC/C=C(\O)C(O)Cl  321 ± 2
CCCC(=O)C(O)Cl >> CCCC=O.O=CCl  413 ± 2
O=C1CO[C@@]2(/C=C/S)O[C@@H]12 >> O=C1CO/C(=C/C=S)C1O  228 ± 3
O=C1CO[C@@]2(/C=C/S)O[C@@H]12 >> O=C1CO/C(=C/CS)C1=O  244 ± 3
O=C1CO[C@@]2(/C=C/S)O[C@@H]12 >> O=C1CO[C@@]2(CC=S)O[C@@H]12  246 ± 3
O=C1CO[C@@]2(/C=C/S)O[C@@H]12 >> OC1=CO[C@@]2(/C=C/S)O[C@@H]12  323 ± 3